Calculated reaction energies (gas phase, no zero-point energy; machine-learned potential, ±0.6 kcal/mol)

C1=N[CH:1]2C(=N[O:2]2)CCN1>>C1=N[CH:1]=C(N=[O:2])CCN1
broken C1-O2
ΔE -6.7 kcal/mol

C1=N[CH:1]2[O:2][N:3]=[C:4]2CCN1>>C(=N/[CH:1]=[O:2])/NCC[C:4]#[N:3]
broken C1-C4, O2-N3
ΔE -55.0 kcal/mol

C1=N[CH:1]2ON=[C:2]2CCN1>>C1=[NH+]CC[CH:2]2[N-]O[C:1]2=N1
broken C1-H3; formed C2-H3
ΔE 33.1 kcal/mol

C1=[N:1]C2ON=C2[CH2:2][CH2:3][NH:4]1>>C([NH:1]C1ON=C1[CH:2]=[CH2:3])=[NH:4]
broken C2-H5, C3-N4; formed N1-H5
ΔE 5.0 kcal/mol